Calculated relative energies of isomers, kJ/mol (gas phase, no zero-point energy; best shapes found; from a machine-learned potential)

isomer,energy
FC1=CC/C1=N\S,0
FC1(C#[N+][S-])CC1,24 ± 9
C=C(F)C(=C)N=S,38 ± 9
FC1=C(N=S)CC1,47 ± 9
FC12CCC1=NS2,77 ± 9
F[C@]12C[C@H]1/C2=N\S,128 ± 9

---

isomer,energy
CP(F)(=CCCl)CN,0
CP(CN)CC(F)Cl,48 ± 2
CP(CN)C(F)CCl,60 ± 2